C[Si](C)(C)C1=CC1 with 5 partners: lowest computed barriers found (gas phase, no zero-point energy; relative to the pair in contact; ±0.6 kcal/mol)

| partner | products | barrier (kcal/mol) | reaction energy (kcal/mol) |
|---|---|---|---|
| methaniminium | C[Si](C)(C)C1=CC[NH2+]C1 | 2.4 | -67.8 |
| protonated formaldehyde | [CH2+]/C=C(/CO)[Si](C)(C)C | 5.5 | -47.1 |
| methoxide | COC1C[C-]1[Si](C)(C)C | 6.6 | -14.4 |
| methanethiolate | CSC1([Si](C)(C)C)[CH-]C1 | 14.8 | 3.6 |
| bromide | [CH2-]/C=C(/Br)[Si](C)(C)C | 31.2 | 11.0 |